Lowest calculated barriers found (gas phase, electronic energies; reactants and products apart; closed-shell steps only; machine-learned potential)

From C=C(C=O)[C@@H](CCC)[C@H](C)F

| product | barrier (kJ/mol) | reaction energy (kJ/mol) |
|---|---|---|
| C/C(C=O)=C/C(C)F.C=CC | 243 ± 3 | 106 ± 3 |
| C=C(C=O)/C(=C/C)CCC.F | 268 ± 3 | 60 ± 3 |
| CCC/C(=C1/C[C@@H]1O)[C@H](C)F | 305 ± 9 | 135 ± 3 |
| C[C@H]1C/C(=C\O)[C@H]([C@H](C)F)C1 | 352 ± 4 | -29 ± 3 |
| CCC[C@@H]1[C@H](C=O)CC[C@@H]1F | 429 ± 3 | -46 ± 3 |


From CC1CC1=N.O/N=c1\ccnns1

| product | barrier (kJ/mol) | reaction energy (kJ/mol) |
|---|---|---|
| C[C@@H]1C[C@@]1(N)[C@@]1(N=O)C=CN=NS1 | 96 ± 4 | -57 ± 4 |
| C[C@@H]1C[C@H]1N[C@]1(N=O)C=CN=NS1 | 195 ± 4 | -39 ± 4 |


From C=CB1OC1N.C=CC(Br)=C=S

| product | barrier (kJ/mol) | reaction energy (kJ/mol) |
|---|---|---|
| N[C@@H]1OB1[C@@H]1CC=C(Br)C(=S)C1 | 77 ± 4 | -209 ± 4 |


From O=C(CF)C1CN1

| product | barrier (kJ/mol) | reaction energy (kJ/mol) |
|---|---|---|
| C=[NH+]/C=C(\[O-])CF | 172 ± 2 | 15 ± 2 |
| O[C@@]1(CF)[C@H]2CN21 | 248 ± 2 | 101 ± 2 |
| N=C/C=C(\O)CF | 260 ± 9 | -78 ± 2 |
| N=CCC(=O)CF | 268 ± 9 | -57 ± 2 |
| O/C(CF)=C1\CN1 | 319 ± 2 | 98 ± 2 |
| C1=NC1.CF.[C-]#[O+] | 358 ± 2 | 164 ± 2 |


From N[C@@]1(C=O)ON[C@@H]1[SiH3]

| product | barrier (kJ/mol) | reaction energy (kJ/mol) |
|---|---|---|
| N/C(=C\[O-])C([SiH3])[NH+]=O | 91 ± 3 | 27 ± 9 |
| N/C(=C/[O-])C([SiH3])[NH+]=O | 109 ± 9 | 33 ± 9 |
| NC(=O)C(C=O)N[SiH3] | 188 ± 9 | -355 ± 2 |
| N/C(C=O)=C/[SiH3].N=O | 189 ± 3 | 59 ± 2 |
| N[C@]12CO[SiH2][C@H]1NO2 | 205 ± 2 | -151 ± 2 |


From C[C@@H]1OC(=O)[C@H]([SiH3])N2C(=O)[C@H]12

| product | barrier (kJ/mol) | reaction energy (kJ/mol) |
|---|---|---|
| C[C@H]1C=N[C@@H]([SiH3])C(=O)O1.[C-]#[O+] | 133 ± 3 | -77 ± 3 |
| C=C[C@H]1C(=O)N1[C@@H]([SiH3])C(=O)O | 227 ± 3 | 39 ± 3 |
| C[C@@H]1OC(=O)[C@H]([SiH3])N=C1C=O | 247 ± 3 | -94 ± 3 |
| CC(=O)[C@H]1C(=O)N1[C@@H]([SiH3])C=O | 276 ± 3 | 65 ± 3 |